Computed reactions, easiest found (electronic energies, gas phase; products apart)

C/C(=C/N)C(O)(O)C[SiH3]
1. C=C(O)/C(C)=C\N.O[SiH3]; barrier 35 ± 1 kcal/mol; ΔE -6 ± 1 kcal/mol
2. C/C(=C/N)C(=O)C[SiH3].O; barrier 37 ± 1 kcal/mol; ΔE -3 ± 1 kcal/mol  (loss of water)
3. C/C(C=N)=C(\O)C[SiH3].O; barrier 40 ± 1 kcal/mol; ΔE 11 ± 1 kcal/mol  (loss of water)
4. CC1(CN)[SiH2]CC1(O)O; barrier 65 ± 1 kcal/mol; ΔE 0 ± 1 kcal/mol
5. CC(C=N)C(O)(O)C[SiH3]; barrier 71 ± 1 kcal/mol; ΔE -3 ± 1 kcal/mol  ([1,3] hydrogen shift)

* * *

CONC#CN
1. C=O.N=C=CN; barrier 20 ± 1 kcal/mol; ΔE -34 ± 1 kcal/mol  (loss of formaldehyde)
2. COC(N)=C=N; barrier 34 ± 2 kcal/mol; ΔE -44 ± 1 kcal/mol  ([1,3] shift of a group)

* * *

C=C=NCC(F)OC
1. C=C(F)OC.CC#N; barrier 50 ± 1 kcal/mol; ΔE -8 ± 1 kcal/mol
2. C=C=N/C=C/OC.F; barrier 55 ± 1 kcal/mol; ΔE 17 ± 1 kcal/mol  (loss of hydrogen fluoride)
3. C=C=N/C=C\OC.F; barrier 57 ± 1 kcal/mol; ΔE 18 ± 1 kcal/mol  (loss of hydrogen fluoride)
4. C=C=NCC=O.CF; barrier 81 ± 1 kcal/mol; ΔE 16 ± 1 kcal/mol  (loss of fluoromethane)
5. C#CNCC(F)OC; barrier 90 ± 1 kcal/mol; ΔE 15 ± 1 kcal/mol
6. C=C=NCCF.C=O; barrier 98 ± 2 kcal/mol; ΔE 19 ± 1 kcal/mol  (loss of formaldehyde)

* * *

CCC1(Cl)CCCOC1
1. CCC1=CCCOC1.Cl; barrier 51 ± 1 kcal/mol; ΔE 20 ± 1 kcal/mol  (loss of hydrogen chloride)
2. CC[C@@H]1COCC[C@@H]1Cl; barrier 62 ± 1 kcal/mol; ΔE 1 ± 1 kcal/mol
3. CC1(CCl)CCCOC1; barrier 73 ± 1 kcal/mol; ΔE 2 ± 1 kcal/mol
4. C=CCC(Cl)(CC)CO; barrier 86 ± 1 kcal/mol; ΔE 13 ± 1 kcal/mol
5. CCCC(Cl)(C=O)CC; barrier 90 ± 2 kcal/mol; ΔE 3 ± 1 kcal/mol
6. CCC1(Cl)[CH-][OH+]CCC1; barrier 97 ± 1 kcal/mol; ΔE 77 ± 1 kcal/mol  ([1,2] hydrogen shift)
7. OCC1(Cl)CCCCC1; barrier 110 ± 1 kcal/mol; ΔE -7 ± 1 kcal/mol